[1,2] hydrogen shift, calculated reaction energy (gas phase, no zero-point energy; closed-shell steps only; from a machine-learned potential)

reaction energy in kJ/mol
C=NCOC(=O)CC(=C)Cl → [CH]NCOC(=O)CC(=C)Cl: 144 ± 3
C=CCC1N=CCC=C1C → C=CCC1N[C]CC=C1C: 147 ± 3
C=CC1=NCN[C]1 → C=CC1=NCN=C1: -144 ± 2
C=C1C(=O)C=NN1C → C=C1C([O-])=C=[NH+]N1C: 189 ± 2
CCC(CN)(C[PH]#[N+][O-])[SiH2]O → CCC(CN)(C/P=[NH+]/[O-])[SiH2]O: -47 ± 9
CC(=C=C=O)N1C=CCC1=O → CC(=C=C=O)[N+]1=CCC=C1[O-]: 174 ± 3
C=NCCNC → C=[NH+][CH-]CNC: 126 ± 2
C=C(ON)C1=CCO1 → C=C(ON)[C-]1CC=[O+]1: 180 ± 9
ClC1=CCS[C]1 → Clc1[c-][sH+]cc1: 108 ± 2
CC1O[SiH2]N=CC1=O → CC1O[SiH]=[NH+]C=C1[O-]: 118 ± 9
CC(C)(C)[N+]#CCc1cccs1 → CC(C)(C)N=C=CC1C=CC=[S+]1: 144 ± 4
FC#CC1=CCO1 → FC#C[C-]1CC=[O+]1: 174 ± 9